Calculated start, saddle point and product (gas phase, electronic energies; ±3 kJ/mol)

C=CCC[Si](C)(C)Cl.[OH-] → C=CCC[Si]([CH2-])(C)Cl.O (hydrogen transfer between molecules)

23
reactant, positions in Å
C 0.85 -0.27 1.12
Si -0.47 1.01 0.78
C -0.47 1.66 -0.93
C -0.27 2.38 2.05
Cl -2.35 0.20 1.25
C 1.05 -1.37 0.06
C -0.13 -2.30 -0.04
C -0.80 -2.49 -1.17
H 1.78 0.30 1.23
H 0.64 -0.71 2.11
H 0.30 2.44 -1.00
H -1.43 2.12 -1.17
H -0.21 0.89 -1.69
H 0.69 2.88 1.91
H -0.30 1.98 3.07
H -1.06 3.12 1.94
H 1.22 -0.93 -0.93
H 1.94 -1.95 0.34
H -0.43 -2.81 0.87
H -1.65 -3.16 -1.20
H -0.50 -1.94 -2.07
O 0.62 -0.39 -2.86
H 0.84 -0.03 -3.72

23
transition state, 21 kJ/mol above the reactant
C 0.85 -0.26 1.12
Si -0.43 1.05 0.70
C -0.39 1.63 -1.01
C -0.24 2.34 2.06
Cl -2.33 0.23 1.14
C 1.06 -1.39 0.10
C -0.10 -2.33 0.02
C -0.81 -2.55 -1.09
H 1.79 0.29 1.24
H 0.62 -0.67 2.11
H 0.39 2.40 -1.11
H -1.34 2.08 -1.30
H -0.04 0.68 -1.94
H 0.72 2.86 1.94
H -0.26 1.89 3.05
H -1.04 3.08 2.00
H 1.23 -0.97 -0.90
H 1.96 -1.96 0.38
H -0.38 -2.84 0.94
H -1.65 -3.23 -1.08
H -0.57 -2.00 -2.00
O 0.35 -0.14 -2.83
H 0.46 0.41 -3.61

23
product, 1 kJ/mol relative to the reactant
C 0.93 -0.13 1.12
Si -0.38 1.16 0.66
C -0.19 1.73 -0.99
C -0.40 2.33 2.15
Cl -2.29 0.25 0.98
C 1.20 -1.25 0.10
C 0.16 -2.33 0.15
C -0.60 -2.70 -0.89
H 1.85 0.45 1.25
H 0.70 -0.55 2.10
H 0.85 1.87 -1.30
H -0.83 2.55 -1.33
H -0.49 0.36 -2.32
H 0.55 2.87 2.21
H -0.56 1.79 3.10
H -1.20 3.06 2.03
H 1.24 -0.84 -0.91
H 2.17 -1.70 0.31
H 0.02 -2.81 1.11
H -1.34 -3.48 -0.77
H -0.52 -2.20 -1.84
O -0.54 -0.22 -3.14
H -0.48 0.42 -3.85

Bond lengths, start to saddle to product (Å; atoms in order): C3-H13 1.12, 1.37, 1.93; H13-O22 1.92, 1.27, 1.00


CNC1=C(O)CCOCN1Br → Br.CNC1=NCOCCC1=O (loss of hydrogen bromide)

22
reactant, positions in Å
C 2.56 -0.65 1.16
N 1.39 0.15 1.53
C 0.30 0.06 0.61
C -0.24 1.22 0.19
O 0.35 2.39 0.55
C -1.49 1.41 -0.60
C -1.66 0.50 -1.79
O -1.85 -0.86 -1.44
C -0.68 -1.51 -1.03
N -0.16 -1.23 0.29
Br -1.36 -1.90 1.65
H 2.32 -1.70 0.99
H 3.30 -0.57 1.94
H 2.99 -0.24 0.24
H 1.08 -0.12 2.45
H 1.09 2.12 1.12
H -2.35 1.28 0.07
H -1.50 2.45 -0.94
H -2.55 0.79 -2.34
H -0.79 0.59 -2.46
H 0.14 -1.27 -1.71
H -0.91 -2.57 -1.07

22
transition state, 47 kJ/mol above the reactant
C 2.60 -0.35 1.24
N 1.26 0.18 1.52
C 0.29 -0.03 0.45
C -0.26 1.23 0.15
O 0.31 2.21 0.77
C -1.40 1.52 -0.76
C -1.62 0.48 -1.84
O -1.91 -0.79 -1.30
C -0.79 -1.59 -1.04
N 0.00 -1.28 0.13
Br -1.17 -2.14 1.88
H 2.54 -1.42 1.01
H 3.23 -0.20 2.11
H 3.01 0.18 0.39
H 0.87 -0.25 2.36
H 1.03 1.46 1.42
H -2.30 1.58 -0.15
H -1.24 2.50 -1.21
H -2.48 0.76 -2.45
H -0.75 0.42 -2.50
H -0.09 -1.53 -1.87
H -1.15 -2.60 -0.92

22
product, -98 kJ/mol relative to the reactant
C 2.32 -1.00 1.42
N 1.28 0.01 1.35
C 0.45 0.03 0.24
C -0.31 1.35 0.17
O 0.17 2.30 0.77
C -1.58 1.50 -0.61
C -1.58 0.81 -1.96
O -1.62 -0.59 -1.80
C -0.36 -1.20 -1.71
N 0.46 -0.97 -0.55
Br -0.93 -1.12 3.53
H 1.86 -1.99 1.46
H 2.89 -0.84 2.33
H 2.98 -0.98 0.55
H 0.06 -0.56 2.64
H 1.53 0.94 1.65
H -2.38 1.06 -0.01
H -1.77 2.57 -0.71
H -2.48 1.09 -2.50
H -0.72 1.11 -2.56
H 0.26 -0.94 -2.58
H -0.56 -2.26 -1.74

Changing bonds at start, saddle and product (Å; atoms numbered as listed): N2-H15 1.01, 1.02, 1.86; O5-H16 0.97, 1.23, 2.11; N10-Br11 1.93, 2.27, 4.31; N2-H16 2.03, 1.30, 1.01; Br11-H15 3.12, 2.82, 1.45